Lowest calculated barriers found (electronic energies, gas phase; reactants and products apart; from a machine-learned potential)

{
  "reactant": "C#C/C=C/C=O.[SiH4]",
  "reactions_kcal_mol": [
    {
      "product": "C#CC/C=C\\O[SiH3]",
      "barrier": 29.4,
      "reaction_energy": -38.5,
      "error": 0.6,
      "type": "addition"
    },
    {
      "product": "C#CC([SiH3])/C=C\\O",
      "barrier": 37.7,
      "reaction_energy": -18.0,
      "error": 0.6,
      "type": "addition"
    },
    {
      "product": "C=C=CC([SiH3])C=O",
      "barrier": 39.1,
      "reaction_energy": -27.9,
      "error": 0.5,
      "type": "addition"
    },
    {
      "product": "C=C([SiH3])/C=C/C=O",
      "barrier": 44.7,
      "reaction_energy": -45.3,
      "error": 0.5,
      "type": "addition"
    },
    {
      "product": "O=CCC=C=C[SiH3]",
      "barrier": 45.4,
      "reaction_energy": -30.1,
      "error": 0.5,
      "type": "addition"
    },
    {
      "product": "C#CC/C=C/O[SiH3]",
      "barrier": 61.1,
      "reaction_energy": -38.5,
      "error": 0.5,
      "type": "addition"
    }
  ]
}

{
  "reactant": "O=C/C=C/C=O.[SiH4]",
  "reactions_kcal_mol": [
    {
      "product": "O=CC/C=C\\O[SiH3]",
      "barrier": 30.2,
      "reaction_energy": -40.4,
      "error": 0.6,
      "type": "addition"
    },
    {
      "product": "O=C/C=C/CO[SiH3]",
      "barrier": 36.8,
      "reaction_energy": -39.7,
      "error": 0.5,
      "type": "addition"
    },
    {
      "product": "O=CCC([SiH3])C=O",
      "barrier": 49.9,
      "reaction_energy": -29.1,
      "error": 0.5,
      "type": "addition"
    }
  ]
}

{
  "reactant": "O=C/C=C/c1ccc(F)cc1.[SiH4]",
  "reactions_kcal_mol": [
    {
      "product": "O/C=C\\C([SiH3])c1ccc(F)cc1",
      "barrier": 36.3,
      "reaction_energy": -15.4,
      "error": 0.9,
      "type": "addition"
    },
    {
      "product": "O=CC/C=C1/C=CC(F)=CC1[SiH3]",
      "barrier": 44.7,
      "reaction_energy": 4.7,
      "error": 0.8,
      "type": "addition"
    },
    {
      "product": "O=C/C=C/C1=CCC(F)=CC1[SiH3]",
      "barrier": 53.1,
      "reaction_energy": 1.3,
      "error": 0.8,
      "type": "addition"
    },
    {
      "product": "Fc1ccc(C/C=C/O[SiH3])cc1",
      "barrier": 61.1,
      "reaction_energy": -37.2,
      "error": 0.9,
      "type": "addition"
    }
  ]
}

{
  "reactant": "O=C/C=C/O.[SiH4]",
  "reactions_kcal_mol": [
    {
      "product": "OC/C=C\\O[SiH3]",
      "barrier": 27.1,
      "reaction_energy": -33.5,
      "error": 0.5,
      "type": "addition"
    },
    {
      "product": "O/C=C\\C(O)[SiH3]",
      "barrier": 38.0,
      "reaction_energy": -11.7,
      "error": 0.5,
      "type": "addition"
    },
    {
      "product": "O/C=C/CO[SiH3]",
      "barrier": 38.1,
      "reaction_energy": -34.7,
      "error": 0.4,
      "type": "addition"
    },
    {
      "product": "O=C/C=C/O[SiH3].[H][H]",
      "barrier": 46.2,
      "reaction_energy": -14.9,
      "error": 0.4
    },
    {
      "product": "O=CC([SiH3])CO",
      "barrier": 49.4,
      "reaction_energy": -24.0,
      "error": 0.4,
      "type": "addition"
    },
    {
      "product": "OC/C=C/O[SiH3]",
      "barrier": 62.0,
      "reaction_energy": -34.6,
      "error": 0.5,
      "type": "addition"
    }
  ]
}

{
  "reactant": "O=C/C=C/B(O)O.[SiH4]",
  "reactions_kcal_mol": [
    {
      "product": "OB(O)C/C=C\\O[SiH3]",
      "barrier": 28.3,
      "reaction_energy": -41.6,
      "error": 0.6,
      "type": "addition"
    },
    {
      "product": "O/C=C\\C([SiH3])B(O)O",
      "barrier": 37.5,
      "reaction_energy": -23.5,
      "error": 0.7,
      "type": "addition"
    },
    {
      "product": "OB(O)/C=C/CO[SiH3]",
      "barrier": 38.4,
      "reaction_energy": -38.4,
      "error": 0.6,
      "type": "addition"
    },
    {
      "product": "O=C/C=C/B(O)O[SiH3].[H][H]",
      "barrier": 43.4,
      "reaction_energy": -17.8,
      "error": 0.6
    },
    {
      "product": "O=CCC([SiH3])B(O)O",
      "barrier": 52.2,
      "reaction_energy": -28.3,
      "error": 0.6,
      "type": "addition"
    },
    {
      "product": "O=CC([SiH3])CB(O)O",
      "barrier": 52.4,
      "reaction_energy": -30.5,
      "error": 0.6,
      "type": "addition"
    },
    {
      "product": "OB(O)C/C=C/O[SiH3]",
      "barrier": 58.6,
      "reaction_energy": -40.8,
      "error": 0.6,
      "type": "addition"
    }
  ]
}

{
  "reactant": "CC(=O)/C=C/C=O.[SiH4]",
  "reactions_kcal_mol": [
    {
      "product": "CC(=O)C/C=C\\O[SiH3]",
      "barrier": 28.8,
      "reaction_energy": -41.3,
      "error": 0.6,
      "type": "addition"
    },
    {
      "product": "C/C(=C/CC=O)O[SiH3]",
      "barrier": 30.0,
      "reaction_energy": -38.2,
      "error": 0.6,
      "type": "addition"
    },
    {
      "product": "CC(/C=C/C=O)O[SiH3]",
      "barrier": 36.8,
      "reaction_energy": -37.2,
      "error": 0.6,
      "type": "addition"
    },
    {
      "product": "CC(=O)/C=C/CO[SiH3]",
      "barrier": 38.5,
      "reaction_energy": -39.5,
      "error": 0.6,
      "type": "addition"
    },
    {
      "product": "C/C(=C\\CC=O)O[SiH3]",
      "barrier": 57.5,
      "reaction_energy": -37.7,
      "error": 0.6,
      "type": "addition"
    },
    {
      "product": "CC(=O)C/C=C/O[SiH3]",
      "barrier": 58.6,
      "reaction_energy": -39.6,
      "error": 0.6,
      "type": "addition"
    }
  ]
}